Easiest reactions found, calculated (gas phase, no zero-point energy; reactants and products apart; closed-shell steps only; from a machine-learned potential)

product, barrier, reaction energy (kcal/mol)

Start: NC1=CCC=C1.O=C1[C@H]2S[C@@]12F
[NH2+]=C1C=CC[C@H]1[C@@]1([O-])[C@H]2S[C@]21F	0 ± 1	-2 ± 1  (addition)
NC1=C[C@H]([C@]23S[C@@]2(F)C3=O)CC1	29 ± 1	-28 ± 1  (addition)

Start: CSC=C1CC1.PC1CO1
CSCC1(PC2CO2)CC1	64 ± 1	-37 ± 1  (addition)

Start: CC(=O)C1(SP)N[SiH2]C1=O
CC(=O)C1([S-])C(=O)[SiH2][NH+]1P	36 ± 1	22 ± 1  ([1,3] shift of a group)
CC1(O)C(=O)[SiH2]N=C1SP	41 ± 1	-6 ± 1

Start: Cc1nccn1O.NC(N)=C=CO
CC1(C(C=O)=C(N)N)NC=CN1O	14 ± 1	-32 ± 1  (addition)
CC1=NCC(C(N)(N)C#CO)N1O	52 ± 1	3 ± 1  (addition)

Start: NCC(O)C#C[SiH3]
C=N.OC=C=C[SiH3]	54 ± 1	31 ± 1
[NH3+]CC(O)=C=[C-][SiH3]	65 ± 1	57 ± 1  ([1,3] hydrogen shift)
NCC([SiH3])=C=CO	67 ± 1	7 ± 1  ([1,3] shift of a group)
N/C=C/C#C[SiH3].O	73 ± 1	3 ± 1  (loss of water)
OC1CN/C1=C/[SiH3]	77 ± 1	-2 ± 1
NCC=C=C(O)[SiH3]	77 ± 1	8 ± 1  ([1,3] shift of a group)
NCC1O/C1=C/[SiH3]	79 ± 1	9 ± 1
C#C[SiH3].NCC=O	81 ± 1	17 ± 1
OC1CNC=C1[SiH3]	83 ± 1	-23 ± 1
CN.O=CC#C[SiH3]	101 ± 1	20 ± 1  (loss of methylamine)

Start: CS/C(F)=C\NO
CSC(O)(F)C=N	41 ± 1	-47 ± 1  ([1,3] shift of a group)
C=[S+][C-](F)C=N.O	44 ± 1	6 ± 1  (loss of water)
CSC(F)/C=N/O	55 ± 1	-12 ± 1  ([1,3] hydrogen shift)
C.O/N=C/C(F)=S	56 ± 1	-1 ± 1  (loss of methane)
CSC#CNO.F	68 ± 1	29 ± 1  (loss of hydrogen fluoride)
CSC(F)=C=N.O	73 ± 1	-11 ± 1  (loss of water)

Start: CCC(=C=C(Cl)Br)CC
Br.C/C=C(/C#CCl)CC	48 ± 1	22 ± 1  (loss of hydrogen bromide)
C/C=C(/C#CBr)CC.Cl	55 ± 1	20 ± 1  (loss of hydrogen chloride)
C=C.CCC#CC(Cl)Br	59 ± 1	30 ± 1  (loss of ethylene)
C=C(CC)/C(C)=C(/Cl)Br	88 ± 1	-12 ± 1  ([1,3] shift of a group)

Start: Oc1cc(-c2ccc(Cl)cc2)ccn1
O=c1cc(-c2ccc(Cl)cc2)cc[nH]1	38 ± 1	1 ± 1  (hydrogen shift)

Start: C/C=C\C(F)=C\C
C=C/C=C(/F)CC	40 ± 1	0 ± 1  ([1,5] hydrogen shift)
C[C@H]1C(F)=C[C@H]1C	46 ± 1	10 ± 1  (ring closure (ring of 4))
C=CC=C=CC.F	72 ± 1	26 ± 1  (loss of hydrogen fluoride)
C=C/C(F)=C\CC	77 ± 2	2 ± 1  ([1,5] hydrogen shift)

Start: CC1=C=CCN=C1F
C#C/C(C)=C(/F)N=C	26 ± 1	-4 ± 1  (ring opening)

Start: C1=NCC2NCN12
C1=NC=NC1.C=N	37 ± 1	4 ± 1  (retro-[2+2] cycloaddition)
C1=NCNC2CN12	52 ± 1	4 ± 1  ([1,3] shift of a group)
C=N/C=N\CC=N	57 ± 1	3 ± 1
NCn1ccnc1	68 ± 1	-34 ± 1
C=NC1CN=CN1	89 ± 1	-14 ± 1

Start: C/C(N)=C(\O)P.CC(O)SCO
C[C@H](O)SCO[C@](C)(N)[C@H](O)P	29 ± 1	-11 ± 1  (addition)
C[C@H](O)SCO[C@](O)(P)[C@H](C)N	47 ± 1	-15 ± 1  (addition)